Calculated relative energies of isomers, kcal/mol (electronic energies, gas phase; best shapes found; ±0.7 kcal/mol)

isomer,energy
COC(=O)CN(C)C(C)=O,0
COC(=O)C/N=C(\C)OC,18
C=C(O)N(C)CC(=O)OC,25
CO/C(O)=C\N(C)C(C)=O,30
C=C1OC(O)(OC)CN1C,31
C=C([O-])[NH+](C)CC(=O)OC,40
CO/C([O-])=C\[N+](C)=C(\C)O,42

isomer,energy
C=C[C@H](N)[C@@H]1OC(=N)C[C@H]1C,0
C=CCC(=N)OCC(N)C=C,22
C[C@@H]1C=C2N[C@@H](C)[C@H](N)[C@@H]1O2,37

isomer,energy
C[C@H]1CCNC[C@H]1Cl,0
C[C@@H]1[C@H](Cl)CN[C@H]1C,3
C[C@H]1[C@@H](C)NC[C@H]1Cl,6
C=C[C@H](C)[C@H](Cl)CN,18

isomer,energy
C[C@H]1C[C@@H](CC(=O)O)C(=O)N(C)C1,0
CC1(C)CN=C(CCC(=O)O)OC1,17
C=C(C)CN(C)C(=O)CCC(=O)O,21
C=C(C)CO/C(CCC(=O)O)=N/C,42